Computed barriers and reaction energies (gas phase, no zero-point energy; ±1.8 kJ/mol)

C[C@H]1[C@@H:1](C)[C@H:2]1[SH:3]>>CC([CH2:1]C)[CH:2]=[S:3]
broken C1–C2, S3–H4; formed C1–H4
ΔE -36 kJ/mol, barrier 229 kJ/mol